Substituent effects on [R]C1CO1 with borohydride, computed (electronic energies, gas phase; relative to the pair in contact; products in contact; lowest routes found; machine-learned potential, ±0.5 kcal/mol)

R = cyclopropyl: C1CC1C1CO1.[BH4-] → B.CC([O-])C1CC1

barrier, reaction energy (kcal/mol)
fluoro: 13, -14
cyclopropyl: 18, 2
H: 19, 4
isopropenyl: 19, 4
methyl: 19, 4
2-hydroxyethyl: 19, -1
acetyl: 19, 1
cyclobutyl: 20, 4
4-aminophenyl: 20, 3
allyl: 20, 5